Isomers, calculated energies in kcal/mol (gas phase, electronic energies; best shapes found; ±0.5 kcal/mol)

isomer,energy
C=C[SiH2]C#CC,0
C=C=C[SiH2]C=C,8
CC1=C2[C@H](C)[Si@H]12,22
C=C1[SiH2]/C1=C\C,23
C=C=C1[SiH2]C1C,28